Lowest calculated barriers found (electronic energies, gas phase; products apart; from a machine-learned potential, ±2 kJ/mol)

reaction, barrier, reaction energy (kJ/mol)
C=CC(OC)OC(=O)CBr>>CO/C=C/COC(=O)CBr  140  12
C=CC(OC)OC(=O)CBr>>C/C=C/OC(=O)CBr.C=O  219  57
C=CC(OC)OC(=O)CBr>>C=CC(OC)O/C(O)=C\Br  292  113
C=CC(OC)OC(=O)CBr>>COC1CCO/C(=C/Br)O1  297  59
C=CC(OC)OC(=O)CBr>>CO/C=C/CCBr.O=C=O  317  -63
C=CC(OC)OC(=O)CBr>>C=CC=O.COC(=O)CBr  336  29
C=CC(CC(C)=O)OC(C)=O>>C=C/C=C/C(C)=O.CC(=O)O  173  38
C=CC(CC(C)=O)OC(C)=O>>C=C=CCC(C)=O.CC(=O)O  262  110
C=CC(CC(C)=O)OC(C)=O>>CC(=O)OC1=CCC(C)(O)C1  265  -23
C=CC(CC(C)=O)OC(C)=O>>CC(=O)C/C=C/COC(C)=O  293  3
C=CC(CC(C)=O)OC(C)=O>>C=CC(CC(C)=O)OC(=C)O  309  103
C=CC(CC(C)=O)OC(C)=O>>CC(=O)OC1=CCOC(C)C1  311  7